Calculated reactions (gas phase, electronic energies; closed-shell steps only; machine-learned potential, ±0.8 kcal/mol)

reactant: Nc1c(CC[OH:3])[cH:2][nH]c(=O)[n:1]1
product: NC1=C2CC[O:3][CH:2]2NC(=O)[NH:1]1
bonds: broken O3–H4; formed N1–H4, C2–O3
barrier: 75.5 kcal/mol
reaction energy: 10.5 kcal/mol

reactant: Nc1c(CCO)c[nH:2]c(=O)[n:1]1
product: Nc1c(CCO)c[n:2]c(=O)[nH:1]1
bonds: broken N2–H3; formed N1–H3
barrier: 76.3 kcal/mol
reaction energy: 10.0 kcal/mol

reactant: O=c1nc([NH2:1])[c:2](CCO)c[nH]1
product: [O-]C1=NC(=[NH:1])[CH:2](CCO)C=[NH+]1
bonds: broken N1–H3; formed C2–H3
barrier: 85.7 kcal/mol
reaction energy: 39.7 kcal/mol

reactant: Nc1nc(=[O:1])[nH:2]cc1OC(F)(F)F
product: Nc1nc([OH:1])[n:2]cc1OC(F)(F)F
bonds: broken N2–H3; formed O1–H3
barrier: 38.5 kcal/mol
reaction energy: -2.0 kcal/mol

reactant: Nc1nc(=O)[nH:1][cH:2]c1OC(F)(F)F
product: NC1=NC(=O)[NH2+:1][C-:2]=C1OC(F)(F)F
bonds: broken C2–H3; formed N1–H3
barrier: 93.1 kcal/mol
reaction energy: 65.3 kcal/mol

reactant: O=c1n[c:2]([NH2:1])[c:3](OC(F)(F)F)c[nH]1
product: O=C(N=[C:2]=[NH:1])N/C=[CH:3]/OC(F)(F)F
bonds: broken N1–H4, C2–C3; formed C3–H4
barrier: 110.0 kcal/mol
reaction energy: 31.1 kcal/mol

reactant: Nc1nc(=[O:1])[nH:2][cH:3]c1OC(F)(F)F
product: Nc1nc(=[NH:2])[o:1][cH:3]c1OC(F)(F)F
bonds: broken N2–C3; formed O1–C3
barrier: 124.9 kcal/mol
reaction energy: 27.4 kcal/mol

reactant: CC(C)(C)c1c[nH:2]c(=[O:1])nc1N
product: CC(C)(C)c1c[n:2]c([OH:1])nc1N
bonds: broken N2–H3; formed O1–H3
barrier: 37.3 kcal/mol
reaction energy: -0.8 kcal/mol

reactant: CC(C)(C)c1c[nH]c(=O)[n:2]c1[NH2:1]
product: CC(C)(C)c1c[nH]c(=O)[nH:2]c1=[NH:1]
bonds: broken N1–H3; formed N2–H3
barrier: 39.9 kcal/mol
reaction energy: -0.7 kcal/mol

reactant: CC(C)(C)c1c[nH:2]c(=O)[n:1]c1N
product: CC(C)(C)c1c[n:2]c(=O)[nH:1]c1N
bonds: broken N2–H3; formed N1–H3
barrier: 72.3 kcal/mol
reaction energy: 7.9 kcal/mol

reactant: CC(C)(C)[c:2]1c[nH]c(=O)nc1[NH2:1]
product: CC(C)(C)[CH:2]1C=[NH+]C([O-])=NC1=[NH:1]
bonds: broken N1–H3; formed C2–H3
barrier: 79.0 kcal/mol
reaction energy: 37.5 kcal/mol

reactant: CC(C)(C)c1c(N)nc(=[O:1])[nH:2][cH:3]1
product: CC(C)(C)c1c(N)nc(=[NH:2])[o:1][cH:3]1
bonds: broken N2–C3; formed O1–C3
barrier: 113.5 kcal/mol
reaction energy: 26.0 kcal/mol